[3,3] sigmatropic shift: 10 computed examples (gas phase, electronic energies; closed-shell steps only)

(barrier, reaction energy; eV)
- N=c1oocc1Cl → O=CC1(Cl)NC1=O: 0.82 ± 0.09, -1.53 ± 0.02
- O=CCC(=O)/C=C(/O)[SiH3] → C=COC(O)([SiH3])C=C=O: 2.37 ± 0.03, +1.41 ± 0.03
- C=COC(C)=C=CC → CC#CC(C)CC=O: 1.38 ± 0.01, -0.77 ± 0.01
- COC/C(O)=C/C(=O)C[N+](=O)[O-] → C=[N+]([O-])OC(O)(C=C=O)COC: 2.23 ± 0.04, +1.40 ± 0.04
- C=C[C@H](F)[C@@]1([C@H](F)Cl)C=CO1 → F/C=C\C[C@@H]1C=C([C@H](F)Cl)O1: 2.39 ± 0.04, -0.03 ± 0.03
- C=C1CN(C(=S)C#CBr)N1 → C=C1CSC(C#CBr)=NN1: 1.73 ± 0.03, -1.18 ± 0.03
- C1=C[C@@H]2[C@H]1[C@@H]2c1ccncc1 → C1=CC2=C[C@H]3C=C[C@H]3[C@H]2C=N1: 1.42 ± 0.03, -0.20 ± 0.03
- S=COC1C=CC1 → O=CSC1C=CC1: 1.58 ± 0.02, -0.43 ± 0.02
- C=NCC(C)(C(=C)C)C(=N)N → C=NCN/C(N)=C(\C)C(=C)C: 1.78 ± 0.03, +0.48 ± 0.03
- C[C@H]1C=C[C@](C)(OC#N)O1 → CC1=C[C@@H](N=C=O)[C@H](C)O1: 0.45 ± 0.03, -0.89 ± 0.03